Isomers, calculated energies in kJ/mol (electronic energies, gas phase; best shapes found; machine-learned potential)

| isomer | energy |
|---|---|
| CCC(=N)[C@H](C)O[C@H](C)F | 0 |
| CC/C(=N\[C@H](C)F)[C@H](C)O | 5 ± 3 |
| C/C=C(/N)[C@H](C)O[C@H](C)F | 16 ± 3 |

| isomer | energy |
|---|---|
| CCSC#C/C(CN)=N/C=O | 0 |
| CCSC#CC1=NCONC1 | 151 ± 3 |
| C=NC(C#CSCC)CN=O | 248 ± 3 |
| C/C=[S+]\[C-]=C=C1CNOCN1 | 345 ± 3 |

| isomer | energy |
|---|---|
| CSSCN | 0 |
| NCSCS | 35 ± 1 |
| CSCSN | 46 ± 1 |
| CS[NH2+]C[S-] | 186 ± 1 |

| isomer | energy |
|---|---|
| C[C@H]1CSS[C@H](CN)C1 | 0 |
| CC1(C)CSSC1CN | 20 ± 3 |
| C=C(C)CSSCCN | 77 ± 3 |
| C=C(C)SCSCCN | 119 ± 3 |
| CC1(CCCN)CS1=S | 126 ± 3 |